Calculated relative energies of isomers, kcal/mol (gas phase, no zero-point energy; best shapes found; machine-learned potential)

C/N=C/CC(C)=O  0
C/N=C/C=C/CO  15 ± 1
C=CCO/C=N/C  17 ± 1
C/N=C/CC1CO1  28 ± 1

CC1CC=NC1  0
C=CC/C=N\C  24 ± 1
C=N[C@H]1C[C@H]1C  27 ± 1
C=CC/C=[NH+]\[CH2-]  53 ± 1

C/N=C\C[N+](=O)[O-]  0
C/N=C\CON=O  2 ± 1
CON1CC=NO1  27 ± 1

C=NCCS/N=C(/Cl)C=S  0
C/N=C\CS/N=C(/Cl)C=S  1 ± 1
C=NCCSNC(Cl)=C=S  17 ± 1
CN(CC=S)/N=C(/Cl)C=S  20 ± 1
CN1CCSN1C(Cl)=C=S  24 ± 1
CN1[C@H]2CS[N+]1=C(Cl)[C@H]2[S-]  52 ± 2

NC1=CCOC1=S  0
NC1=COCC1=S  10 ± 1
N/C(C=S)=C/C=O  13 ± 1
CC(=O)C(N)=C=S  16 ± 1
N=C(C=S)C1CO1  41 ± 1
NC(=C=S)C1CO1  50 ± 1
NC1=C=[S+]CC1[O-]  76 ± 1
N=C([C]S)C1CO1  86 ± 1

C=C(F)CNC=N  0
C=C(F)C/C=N/N  21 ± 1
C=C(F)CC1NN1  36 ± 1
C[C@]1(F)C[C@@H]2NN21  36 ± 1
C=C(F)C/C=[NH+]\[NH-]  42 ± 1
C=C(F)C/C=[NH+]/[NH-]  44 ± 1

N/C=N/C(Br)CO  0
NN1COCC1Br  28 ± 1
NCN1OCC1Br  58 ± 1
NCN1[OH+]C[C-]1Br  130 ± 1

C=CNC(C)C(N)=O  0
CC1NCCOC1=N  12 ± 1
CCNC1COC1=N  29 ± 1
C[C@H]1N[C@H](CO)C1=N  32 ± 1
C=C[C@@]1(N)OC[C@H]1N  35 ± 1
C[C@H]1N[C@@H]2CO[C@]12N  42 ± 1

CCN/C(=N/O)SCC  0
CC/N=C(/NO)SCC  5 ± 1
CC/N=C(\[N-]O)[SH+]CC  50 ± 1

CCC(F)C(=N)C(C)=O  0
CC[C@H]1N[C@@]1(F)C(C)=O  15 ± 1
CC/C=N/C(F)=C(/C)O  17 ± 1
C/C=C\N/C(F)=C(/C)O  19 ± 1
C=C(O)[C@]1(F)N[C@@H]1CC  28 ± 1
CC/C=[NH+]\C(F)=C(\C)[O-]  29 ± 1